Loss of carbon dioxide, calculated (gas phase, electronic energies; products apart; closed-shell steps only; machine-learned potential, ±0.7 kcal/mol)

barrier, reaction energy in kcal/mol
CC(CCl)OC(=O)CC(=O)O → C=C(O)OC(C)CCl.O=C=O: 34, 18
CC(CF)OC(=O)C[N+](=O)[O-] → C=[N+]([O-])OC(C)CF.O=C=O: 72, 5
CC(CCl)OC(=O)CC(=O)O → CC(=O)OC(C)CCl.O=C=O: 75, -8
CNC#CSC(=O)O → C[NH+]=C=C[S-].O=C=O: 20, 1
CC(C)OC(=O)CB(O)O → CC(C)CB(O)O.O=C=O: 103, -4
CC(C)OC(=O)CCC(=O)O → CCC(=O)OC(C)C.O=C=O: 82, -4